Calculated reaction path (gas phase, no zero-point energy; machine-learned potential, ±0.4 kcal/mol)

O=C=NNCBr → Br.C=NN=C=O (loss of hydrogen bromide)

9
reactant, positions in Å
O 0.31 -2.64 -1.47
C -0.17 -1.65 -1.10
N -0.72 -0.58 -0.89
N -0.76 0.11 0.33
C 0.48 0.70 0.70
Br 1.20 2.02 -0.59
H -1.47 0.82 0.21
H 0.34 1.24 1.63
H 1.25 -0.06 0.79

9
transition state, 32.3 kcal/mol above the reactant
O 0.22 -2.85 -1.19
C -0.24 -1.81 -0.96
N -0.85 -0.75 -0.85
N -0.55 0.22 0.07
C 0.52 0.33 0.76
Br 0.58 2.98 -0.29
H -1.09 1.09 -0.05
H 0.60 1.19 1.41
H 1.27 -0.44 0.71

9
product, 6.4 kcal/mol relative to the reactant
O -0.34 -2.02 -2.56
C -0.13 -1.59 -1.50
N 0.11 -1.33 -0.33
N 0.10 -0.04 0.18
C 0.35 0.01 1.43
Br -0.34 3.10 -0.89
H -0.19 1.70 -0.60
H 0.36 0.99 1.88
H 0.54 -0.88 2.02

Changing bonds at start, saddle and product (Å; atoms numbered as listed): N4–H7 1.01, 1.03, 1.93; C5–Br6 1.98, 2.85, 3.93; Br6–H7 3.03, 2.53, 1.44